Computed reactions, easiest found (gas phase, no zero-point energy; relative to separate molecules; products apart, ions in contact; closed-shell steps only)

Start: CSC1(Br)CCCN1
1. CSC1=[NH+]CCC1.[Br-]; activation energy 4.5 ± 0.6 kcal/mol, reaction energy -4.2 ± 0.6 kcal/mol  (dissociation)
2. CSC(=N)CCCBr; activation energy 62.1 ± 0.6 kcal/mol, reaction energy 2.4 ± 0.6 kcal/mol
3. CSC1=CCC[NH2+]1.[Br-]; activation energy 81.9 ± 0.6 kcal/mol, reaction energy 8.1 ± 0.7 kcal/mol  (loss of bromide)
4. C=NC(Br)(CC)SC; activation energy 112.8 ± 0.6 kcal/mol, reaction energy 16.0 ± 0.6 kcal/mol

* * *

Start: C=NC(C)(CO)CSC
1. C/N=C(/C)CSC.C=O; activation energy 47.2 ± 0.7 kcal/mol, reaction energy 16.2 ± 0.6 kcal/mol  (loss of formaldehyde)
2. C/N=C(\C)CSC.C=O; activation energy 47.8 ± 0.6 kcal/mol, reaction energy 14.8 ± 0.6 kcal/mol  (loss of formaldehyde)

* * *

Start: C#CC(=O)C(=C=O)/C=N/C
1. C/N=C/C(=C=O)C=C=C=O; activation energy 69.2 ± 0.7 kcal/mol, reaction energy 0.1 ± 0.7 kcal/mol  ([1,3] shift of a group)
2. C#C/C(O)=C1\C(=O)\C1=N\C; activation energy 77.2 ± 2.1 kcal/mol, reaction energy 50.0 ± 0.8 kcal/mol
3. C#CC(=C=O)/C=N/C.[C-]#[O+]; activation energy 86.6 ± 0.7 kcal/mol, reaction energy 7.3 ± 0.7 kcal/mol  (loss of carbon monoxide)

* * *

Start: C=CC/C(C)=C/C(C)CC
1. C=C1CCC[C@H]1[C@H](C)CC; activation energy 68.2 ± 2.0 kcal/mol, reaction energy -14.6 ± 0.4 kcal/mol
2. C.C=CC/C(C)=C/C(=C)C; activation energy 98.4 ± 2.0 kcal/mol, reaction energy 18.8 ± 0.4 kcal/mol  (loss of methane)
3. C=CC[C@]1(C)CC[C@H](C)C1; activation energy 105.4 ± 0.4 kcal/mol, reaction energy -13.8 ± 0.4 kcal/mol

* * *

Start: F[C@H]1C2=NCN[C@@]21Br
1. F/C=C1/[N-]C[NH+]=C1Br; activation energy 3.0 ± 0.6 kcal/mol, reaction energy -19.1 ± 2.1 kcal/mol  (ring opening)
2. [C-]#[N+]CN/C(Br)=C/F; activation energy 8.2 ± 0.6 kcal/mol, reaction energy -35.6 ± 0.6 kcal/mol

* * *

Start: O=c1oscc1O.OP1C2CN21
1. OC1=CSO[C@]12OP(O)N1C[C@@H]12; activation energy 38.9 ± 0.8 kcal/mol, reaction energy -38.0 ± 0.8 kcal/mol

* * *

Start: C=C1[SiH2]C[C@H](CO)[C@H]1CC
1. CC[C@@H]1[C@H]2CO[C@]1(C)[SiH2]C2; activation energy 53.9 ± 0.7 kcal/mol, reaction energy -6.3 ± 0.7 kcal/mol
2. C=C1C[SiH2]C(=C)C1CC.O; activation energy 75.2 ± 0.7 kcal/mol, reaction energy 9.8 ± 0.7 kcal/mol  (loss of water)
3. C=C1[SiH2]CCC1CC.C=O; activation energy 92.6 ± 0.7 kcal/mol, reaction energy 20.0 ± 0.7 kcal/mol  (loss of formaldehyde)

* * *

Start: COC/[O+]=C(\C)OCBr
1. C.C/C(OCBr)=[O+]\C=O; activation energy 84.2 ± 0.6 kcal/mol, reaction energy 7.4 ± 0.6 kcal/mol  (loss of methane)

* * *

Start: C=C(C)C(=N)/C=C/C
1. C/C=C/C1=C(C)CN1; activation energy 47.7 ± 0.6 kcal/mol, reaction energy 15.6 ± 0.6 kcal/mol  (ring closure (ring of 4))
2. C=CC1C(=N)C1(C)C; activation energy 71.8 ± 0.6 kcal/mol, reaction energy 23.1 ± 0.6 kcal/mol
3. C=C(C)C1=NC1CC; activation energy 74.3 ± 2.1 kcal/mol, reaction energy 19.9 ± 0.6 kcal/mol
4. C#CC.CCC=C=N; activation energy 85.1 ± 0.6 kcal/mol, reaction energy 48.3 ± 0.6 kcal/mol
5. C=C/C=C(/N)C(=C)C; activation energy 88.8 ± 0.6 kcal/mol, reaction energy 2.2 ± 0.6 kcal/mol  ([1,5] hydrogen shift)
6. C=C(C)C#N.C=CC; activation energy 107.2 ± 2.1 kcal/mol, reaction energy 9.5 ± 0.6 kcal/mol  (loss of propene)

* * *

Start: C[C@H]1CS[C@@H](Cl)C1
1. CC1C[CH-][S+](Cl)C1; activation energy 37.8 ± 0.5 kcal/mol, reaction energy 25.0 ± 0.5 kcal/mol  ([1,2] shift of a group)
2. C[C@H]1CSC[C@H]1Cl; activation energy 70.0 ± 0.5 kcal/mol, reaction energy -1.7 ± 0.5 kcal/mol
3. C=C(C)CC(S)Cl; activation energy 79.6 ± 2.1 kcal/mol, reaction energy 18.1 ± 0.5 kcal/mol
4. C[C@@H]1C[C@H]2S[C@H]21.Cl; activation energy 84.9 ± 0.5 kcal/mol, reaction energy 38.2 ± 0.5 kcal/mol  (loss of hydrogen chloride)

* * *

Start: SC1CN=CNC1
1. C1N[C@@H]2NC[C@H]1S2; activation energy 28.9 ± 0.5 kcal/mol, reaction energy 4.5 ± 0.5 kcal/mol
2. NCC1CN=CS1; activation energy 48.2 ± 0.5 kcal/mol, reaction energy -0.5 ± 0.5 kcal/mol
3. C=CS.C=NC=N; activation energy 61.3 ± 0.5 kcal/mol, reaction energy 42.9 ± 0.5 kcal/mol  (retro-[4+2] cycloaddition)
4. C=NCNCC=S; activation energy 67.3 ± 0.5 kcal/mol, reaction energy 32.2 ± 0.5 kcal/mol
5. C1=CNC=NC1.S; activation energy 72.8 ± 0.5 kcal/mol, reaction energy 17.1 ± 0.5 kcal/mol  (loss of hydrogen sulfide)
6. SC1C=NC=NC1.[H][H]; activation energy 74.3 ± 0.5 kcal/mol, reaction energy 36.4 ± 0.5 kcal/mol  (loss of hydrogen)

* * *

Start: CCC(=O)CCCP
1. C=C(O)CC.C=CP; activation energy 61.4 ± 0.6 kcal/mol, reaction energy 35.3 ± 0.6 kcal/mol
2. CCC1(O)CCCP1; activation energy 62.5 ± 0.6 kcal/mol, reaction energy -6.0 ± 0.6 kcal/mol
3. CCC1CCCPO1; activation energy 64.2 ± 0.6 kcal/mol, reaction energy -17.2 ± 0.6 kcal/mol
4. CC/C(O)=C\CCP; activation energy 69.8 ± 0.6 kcal/mol, reaction energy 11.5 ± 0.6 kcal/mol  ([1,3] hydrogen shift)
5. C/C=C(\O)CCCP; activation energy 74.5 ± 0.6 kcal/mol, reaction energy 10.5 ± 0.6 kcal/mol  ([1,3] hydrogen shift)
6. CC.O=C1CCCP1; activation energy 77.2 ± 0.6 kcal/mol, reaction energy 4.8 ± 0.6 kcal/mol  (loss of ethane)
7. CC.O=C=CCCP; activation energy 88.8 ± 0.6 kcal/mol, reaction energy 28.8 ± 0.6 kcal/mol  (loss of ethane)
8. CC=C=O.CCCP; activation energy 89.4 ± 0.6 kcal/mol, reaction energy 29.1 ± 0.6 kcal/mol
9. C=P.CCC(=O)CC; activation energy 90.9 ± 2.1 kcal/mol, reaction energy 23.4 ± 0.6 kcal/mol